Computed reactions, easiest found (electronic energies, gas phase; reactants and products apart; closed-shell steps only)

Reactions of C=C=COP1OCS1

| product | barrier (kcal/mol) | reaction energy (kcal/mol) | kind |
|---|---|---|---|
| C=C(C=O)P1OCS1 | 28.2 ± 0.6 | -10.5 ± 0.6 | [1,3] shift of a group |
| C=C=COP=O.C=S | 32.4 ± 0.6 | 16.6 ± 0.6 | retro-[2+2] cycloaddition |

Reactions of CC1=C(C)[C@@]2(C[C@H]2S)C1=O

| product | barrier (kcal/mol) | reaction energy (kcal/mol) | kind |
|---|---|---|---|
| CC1=C(CC=S)C(=O)C1C | 36.5 ± 0.7 | -7.9 ± 0.7 |  |

Reactions of CCCC1=NOCO1

| product | barrier (kcal/mol) | reaction energy (kcal/mol) | kind |
|---|---|---|---|
| C=C.C=C1NOCO1 | 67.2 ± 0.6 | 46.0 ± 0.6 | loss of ethylene |
| CCC/C=N/OC=O | 71.9 ± 0.6 | -2.5 ± 0.6 |  |
| CCCC1(N=O)CO1 | 77.7 ± 2.1 | 38.3 ± 0.6 | [1,3] shift of a group |

Reactions of C=CC(=O)CN.N=CSCO

| product | barrier (kcal/mol) | reaction energy (kcal/mol) | kind |
|---|---|---|---|
| C=C/C(=C\N)OC(N)SCO | 34.3 ± 0.8 | -1.4 ± 0.8 | addition |
| N=CSCOCCC(=O)CN | 48.2 ± 0.8 | -10.8 ± 0.8 | addition |
| CC(/N=C\SCO)C(=O)CN | 56.0 ± 2.1 | -17.2 ± 0.8 | addition |

Reactions of CO[C@@]1(C)OC[C@@H]1F

| product | barrier (kcal/mol) | reaction energy (kcal/mol) | kind |
|---|---|---|---|
| C=O.CO/C(C)=C/F | 55.0 ± 0.6 | 20.2 ± 0.6 | retro-[2+2] cycloaddition |
| C=C(OC)C(F)CO | 56.0 ± 0.6 | -4.1 ± 0.6 |  |
| C=CF.COC(C)=O | 63.4 ± 0.6 | -10.6 ± 0.6 | retro-[2+2] cycloaddition |
| C=C1OCC1F.CO | 71.8 ± 0.6 | 26.0 ± 0.6 | loss of methanol |
| COC1(C)C=CO1.F | 74.8 ± 0.6 | 20.2 ± 0.6 | loss of hydrogen fluoride |
| COCC(F)C(C)=O | 76.0 ± 0.6 | -12.9 ± 0.6 |  |
| CO/C(C)=C(/F)CO | 91.4 ± 0.6 | 0.9 ± 0.6 |  |

Reactions of CSC(F)(Cl)C(O)=C=N

| product | barrier (kcal/mol) | reaction energy (kcal/mol) | kind |
|---|---|---|---|
| CS/C(F)=C(\O)C#N.Cl | 27.4 ± 0.6 | -11.5 ± 0.6 | loss of hydrogen chloride |
| C=S.N=C/C(O)=C(\F)Cl | 41.4 ± 0.7 | 12.1 ± 0.7 |  |
| CS/C(Cl)=C(/O)C(=N)F | 43.2 ± 0.6 | -27.1 ± 0.6 | [1,3] shift of a group |
| CS/C(Cl)=C(\O)C#N.F | 47.2 ± 0.6 | -21.7 ± 0.7 | loss of hydrogen fluoride |
| CS[C@@](F)(Cl)[C@]1(O)C=N1 | 60.8 ± 0.6 | 5.9 ± 0.6 |  |